Lowest calculated barriers found (gas phase, electronic energies; reactants and products apart; from a machine-learned potential, ±3 kJ/mol)

reactant: C#CC(=S)OC1=NCCC1
product: O=C1CCCN1C=C=C=S
barrier: 99 kJ/mol
reaction energy: -135 kJ/mol

reactant: C#CC(=S)OC1=NCCC1
product: C#CC(=S)N1CCCC1=O
barrier: 122 kJ/mol
reaction energy: -111 kJ/mol

reactant: C=C(O)CC(C)(CC)NC
product: C=C(C)O.CC/C(C)=N/C
barrier: 226 kJ/mol
reaction energy: 73 kJ/mol

reactant: C=C(O)CC(C)(CC)NC
product: CCC(C)(CC(C)=O)NC
barrier: 254 kJ/mol
reaction energy: -28 kJ/mol

reactant: C=C(O)CC(C)(CC)NC
product: C=C(O)C/C(C)=C/C.CN
barrier: 327 kJ/mol
reaction energy: 92 kJ/mol

reactant: C=C(O)CC(C)(CC)NC
product: C=C(O)CC(=C)CC.CN
barrier: 328 kJ/mol
reaction energy: 100 kJ/mol

reactant: C=C(O)CC(C)(CC)NC
product: C=C=O.CCC(C)(C)NC
barrier: 401 kJ/mol
reaction energy: 85 kJ/mol

reactant: C=C(O)CC(C)(CC)NC
product: C=C(O)C/C(C)=N\C.CC
barrier: 446 kJ/mol
reaction energy: 79 kJ/mol

reactant: C=C(O)CC(C)(CC)NC
product: CC[C@@]1(C)C[C@H](O)CN1C
barrier: 453 kJ/mol
reaction energy: -16 kJ/mol

reactant: C=C(O)CC(C)(CC)NC
product: CN[C@@]1(C)C[C@H](O)C[C@@H]1C
barrier: 474 kJ/mol
reaction energy: -27 kJ/mol

reactant: NCNSCCl.O=c1cco[nH]1
product: NCN(SCCl)C1(O)C=CON1
barrier: 185 kJ/mol
reaction energy: 18 kJ/mol

reactant: NCNSCCl.O=c1cco[nH]1
product: NCNS[C@@H](Cl)[C@]1(O)C=CON1
barrier: 230 kJ/mol
reaction energy: 6 kJ/mol

reactant: O=CCC(=O)C(O)(C=O)SS
product: O=C1C=CO[C@@H](O)[C@]1(O)SS
barrier: 145 kJ/mol
reaction energy: -30 kJ/mol

reactant: O=CCC(=O)C(O)(C=O)SS
product: O=CC(O)(SS)C(=O)/C=C/O
barrier: 264 kJ/mol
reaction energy: 7 kJ/mol

reactant: O=CCC(=O)C(O)(C=O)SS
product: O=CCC(=O)C(=O)C=O.SS
barrier: 270 kJ/mol
reaction energy: 106 kJ/mol

reactant: O=CCC(=O)C(O)(C=O)SS
product: CC(=O)C(O)(C=O)SSC=O
barrier: 282 kJ/mol
reaction energy: -30 kJ/mol

reactant: O=CCC(=O)C(O)(C=O)SS
product: O=CC(=O)SS.O=CCC=O
barrier: 424 kJ/mol
reaction energy: 83 kJ/mol

reactant: O=CCC(=O)C(O)(C=O)SS
product: C=O.O=CCC(=O)C(=O)SS
barrier: 443 kJ/mol
reaction energy: 78 kJ/mol